[R]NC(=O)NCC#N: calculated barriers for 5 substituents R (electronic energies, gas phase; products apart; closed-shell steps only; lowest routes found; machine-learned potential, ±0.8 kcal/mol)

R = 4-methoxyphenyl: COc1ccc(NC(=O)NCC#N)cc1 → COc1ccc(N=C=O)cc1.N#CCN

barrier relative to R = H, reaction energy (kcal/mol)
R = isopropenyl, -3, 21
R = carboxymethyl, 2, 24
R = methoxycarbonyl, 9, 33
R = H, 0, 22
R = 4-methoxyphenyl, -2, 21
(R = H: 52 kcal/mol)